Computed reactions, easiest found (gas phase, no zero-point energy; reactants and products apart; machine-learned potential, ±0.7 kcal/mol)

Reactant: CC1OCP1.S=C=CCCl
Product: CC1=PCO1.S/C=C/CCl
Barrier: 22.2 kcal/mol
Reaction energy: -12.7 kcal/mol

Reactant: CC1OCP1.S=C=CCCl
Product: CC1OCP1S/C=C\CCl
Barrier: 27.4 kcal/mol
Reaction energy: -39.8 kcal/mol